Easiest reactions found, calculated (gas phase, no zero-point energy; products apart; closed-shell steps only)

product, reaction energy, barrier (kcal/mol)

CCC#C/C(F)=C(/C)Br
CC=C=C=C(F)C(C)Br	+8 ± 1	71 ± 1  ([1,5] hydrogen shift)
C/C=C\C1=C(F)C1(C)Br	+16 ± 1	72 ± 1
CCC(F)=C=C=C(C)Br	+9 ± 1	74 ± 1  ([1,3] shift of a group)
Br.C=C=C(F)C#CCC	+37 ± 1	78 ± 1  (loss of hydrogen bromide)
C=C(Br)C(F)=C=CCC	+4 ± 1	78 ± 1  ([1,5] hydrogen shift)
CC=C=C=C=C(C)Br.F	+27 ± 1	81 ± 1  (loss of hydrogen fluoride)
C/C(Br)=C(\F)C=C1CC1	+4 ± 1	101 ± 1

C/N=C(\C)OC(C)C(N)(O)O
C/N=C(\C)OC(C)C(=O)O.N	-1 ± 1	35 ± 1  (loss of ammonia)
C/N=C(\C)OC(C)C(N)=O.O	-3 ± 1	38 ± 1  (loss of water)
CCO/C(C)=N/C.NC(=O)O	-6 ± 1	52 ± 1
C/N=C(\C)OC(C)C(=N)O.O	+9 ± 1	52 ± 1  (loss of water)
C.C/N=C1\NC(O)(O)C(C)O1	+7 ± 1	102 ± 1  (loss of methane)

CC1=C=CC(Cl)=C1S
C=C1C=CC(Cl)=C1S	-68 ± 2	32 ± 2  ([1,3] hydrogen shift)
CC1=CC=C(Cl)C1=S	-67 ± 2	45 ± 2  ([1,5] hydrogen shift)